Dissociation, calculated barrier and reaction energy (gas phase, electronic energies; products in contact; machine-learned potential)

(barrier, reaction energy; kcal/mol)
N#CC([O-])F>>N#CC=O.[F-]  14.3 ± 0.3  10.5 ± 0.4
N#CC([O-])F>>O=CF.[C-]#N  9.0 ± 0.4  1.2 ± 0.3
CC(ON)C(=S)C(=O)NO>>C/C=C(/[S-])C(=O)NO.[NH2+]=O  21.7 ± 0.7  21.3 ± 0.7
C=C/C=C/C(N)Cl>>C=C/C=C/C=[NH2+].[Cl-]  39.0 ± 0.6  37.4 ± 0.5